Calculated relative energies of isomers, kcal/mol (gas phase, electronic energies; best shapes found; ±0.4 kcal/mol)

| isomer | energy |
|---|---|
| CC(O)(C#CC=C=O)C=C=O | 0.0 |
| CC(O)(C#CC#CO)C=C=O | 26.2 |
| CC1=C(C=C=O)C(C#CO)O1 | 26.5 |
| O=C=CC1(O)CC1=C=C=CO | 32.6 |
| CC1(O)C(=C=O)C1=C=C=CO | 35.6 |
| C[C@]1(O)C2=C=C=C(O)C(=O)[C@@H]21 | 50.3 |